Lowest calculated barriers found (electronic energies, gas phase; products apart; closed-shell steps only; machine-learned potential)

SC#CC1CCOOC1

| product | barrier (kJ/mol) | reaction energy (kJ/mol) | kind |
|---|---|---|---|
| O=CCC(C#CS)CO | 178 ± 9 | -222 ± 3 |  |
| O=CC(C#CS)CCO | 184 ± 9 | -214 ± 3 |  |
| S=C=CC1CCOOC1 | 210 ± 3 | -52 ± 3 |  |
| C=CC#CS.C=O.C=O | 224 ± 9 | -14 ± 3 |  |
| C=CC(C#CS)C[OH+][O-] | 324 ± 3 | 236 ± 3 |  |